Calculated barriers (electronic energies, gas phase; relative to separate molecules; closed-shell steps only; ±0.6 kcal/mol)

{"reactant": "C#[N+][O-].CSC=O", "reactions_kcal_mol": [{"product": "CS/C=N\\OC=O", "barrier": 18}, {"product": "CSC1OC=NO1", "barrier": 20, "type": "[3+2] cycloaddition"}, {"product": "CSC=O.[C-]#[N+]O", "barrier": 40, "type": "hydrogen shift, carried by another molecule"}, {"product": "C/[S+]=C/O/C=N\\[O-]", "barrier": 44, "type": "addition"}, {"product": "[CH2-]/[S+]=C\\O/C=N\\O", "barrier": 44, "type": "addition"}, {"product": "C#N.CS(=O)C=O", "barrier": 49, "type": "substitution at oxygen"}, {"product": "CS.O=CC#[N+][O-]", "barrier": 50}]}


{"reactant": "C1=CCC=C1.NC=O", "reactions_kcal_mol": [{"product": "NC(O)C1C=CC=C1", "barrier": 32, "type": "addition"}, {"product": "N[C@H]1O[C@H]2C=C[C@@H]1C2", "barrier": 35, "type": "[4+2] cycloaddition"}, {"product": "N[C@H]1O[C@@H]2C=C[C@H]1C2", "barrier": 36, "type": "[4+2] cycloaddition"}, {"product": "NC(=O)C1C=CCC1", "barrier": 40, "type": "addition"}, {"product": "N[C@H]1C=C[C@@H](C=O)C1", "barrier": 48}, {"product": "O=CNC1C=CCC1", "barrier": 50, "type": "addition"}, {"product": "N=COC1CC=CC1", "barrier": 52, "type": "addition"}]}


{"reactant": "C=CN(C)C.CSc1ccco1", "reactions_kcal_mol": [{"product": "CSc1occc1C(C)N(C)C", "barrier": 57, "type": "addition"}]}


{"reactant": "Brc1ccco1.P", "reactions_kcal_mol": [{"product": "PC1(Br)C=CCO1", "barrier": 42, "type": "addition"}, {"product": "P[C@H]1C=C[C@H](Br)O1", "barrier": 43, "type": "addition"}, {"product": "PC1CC=C(Br)O1", "barrier": 54, "type": "addition"}, {"product": "PC1(Br)CC=CO1", "barrier": 55, "type": "addition"}]}


{"reactant": "CBC.CS(=O)C=O", "reactions_kcal_mol": [{"product": "CB(C)OCS(C)=O", "barrier": 5, "type": "addition"}, {"product": "C=S(=[OH+])=CO[BH-](C)C", "barrier": 46, "type": "addition"}, {"product": "CBCC(O)S(C)=O", "barrier": 67, "type": "addition"}]}


{"reactant": "O=[N+]([O-])O.c1ccoc1", "reactions_kcal_mol": [{"product": "O=[N+]([O-])OC1C=COC1", "barrier": 30, "type": "addition"}, {"product": "O=[N+]([O-])OC1CC=CO1", "barrier": 31, "type": "addition"}, {"product": "ON1O[C@H]2OC=C[C@H]2O1", "barrier": 35, "type": "[3+2] cycloaddition"}]}


{"reactant": "CC(=O)C(N)(S)C(N)=O", "reactions_kcal_mol": [{"product": "CC(=O)C([NH3+])([S-])C(N)=O", "barrier": 28, "type": "[1,3] hydrogen shift"}, {"product": "C[C@]1(O)S[C@]1(N)C(N)=O", "barrier": 39}, {"product": "C/C(O)=C(\\N)S.N=C=O", "barrier": 47, "type": "loss of isocyanic acid"}, {"product": "CC(=O)C(=N)C(N)=O.S", "barrier": 49, "type": "loss of hydrogen sulfide"}, {"product": "CC(=O)C(N)(S)C(=N)O", "barrier": 54, "type": "[1,3] hydrogen shift"}, {"product": "CC(=O)C(N)=S.NC=O", "barrier": 78}]}


{"reactant": "C/C=C(\\O)OCP", "reactions_kcal_mol": [{"product": "C=P.CCC(=O)O", "barrier": 29}, {"product": "CC=C=O.OCP", "barrier": 46}, {"product": "CCC(=O)OCP", "barrier": 55, "type": "[1,3] hydrogen shift"}, {"product": "C=P.CC=C(O)O", "barrier": 58}]}